Partners for S=C=NCCl: lowest computed barriers found (gas phase, electronic energies; reactants and products apart; from a machine-learned potential, ±0.6 kcal/mol)

| partner | products | barrier (kcal/mol) | reaction energy (kcal/mol) |
|---|---|---|---|
| pyrrole | S=C1[C@@H]2C=C[C@@H](N2)N1CCl | 26 | 8 |
| formic acid | O=COC(=S)NCCl | 18 | -7 |
| methanol | CO/C(S)=N/CCl | 29 | -10 |
| 1-methoxybutadiene | CO/C=C/C(C)C(=S)/N=C\Cl | 36 | -12 |
| hydrogen fluoride | FC(=S)NCCl | 38 | -10 |
| hydroxylamine | NO/C(S)=N\CCl | 38 | -2 |
| hydrogen cyanide | N=CC(=S)/N=C\Cl | 44 | 2 |
| hydrogen chloride | S=C(Cl)NCCl | 27 | -10 |
| furan | S=C1[C@@H]2C=C[C@@H](O2)N1CCl | 28 | 0 |
| vinyl alcohol | O=CC/C(S)=N\CCl | 19 | -12 |
| dimethylborane | CB(C)Cl.CN=C=S | 39 | -42 |
| acetic acid | CC(=O)OC(=S)NCCl | 16 | -8 |